Calculated start, saddle point and product (gas phase, electronic energies; ±0.6 kcal/mol)

CS(=O)(=O)/C=C/N → CS(=O)(=O)CC=N ([1,3] hydrogen shift)

14
reactant, positions in Å
C 0.12 0.25 -0.66
C 1.25 -0.47 -0.71
N 1.76 -1.09 -1.81
S -0.36 0.95 0.85
C -1.72 -0.03 1.39
O 0.71 0.77 1.79
O -0.87 2.27 0.59
H -0.51 0.46 -1.51
H 1.82 -0.60 0.20
H 1.38 -0.86 -2.71
H 2.72 -1.37 -1.80
H -1.37 -1.05 1.57
H -2.07 0.42 2.32
H -2.50 -0.01 0.64

14
transition state, 62.8 kcal/mol above the reactant
C 0.30 0.39 -0.72
C 1.61 -0.24 -0.59
N 1.59 -1.24 -1.41
S -0.45 0.91 0.77
C -1.74 -0.26 1.05
O 0.52 0.72 1.83
O -1.07 2.19 0.58
H 0.28 1.19 -1.46
H 2.45 0.03 0.04
H 0.39 -0.89 -1.61
H 2.44 -1.72 -1.69
H -1.30 -1.26 1.13
H -2.21 0.02 1.99
H -2.45 -0.21 0.23

14
product, 1.6 kcal/mol relative to the reactant
C 0.34 0.63 -0.90
C 1.43 -0.37 -0.72
N 1.26 -1.56 -1.14
S -0.48 0.97 0.66
C -1.38 -0.52 0.97
O 0.55 1.09 1.66
O -1.41 2.03 0.45
H 0.72 1.61 -1.20
H 2.32 -0.03 -0.20
H -0.41 0.29 -1.60
H 2.09 -2.13 -0.94
H -0.71 -1.37 0.87
H -1.75 -0.43 1.99
H -2.20 -0.58 0.27

Changing bonds at start, saddle and product (Å; atoms numbered as listed): N3–H10 1.00, 1.27, 2.54; C1–H10 2.66, 1.56, 1.09


C=C1[C@@H](C)[C@@](C)(F)[C@@]1(C)N=O → C=C1C(C)=[N+]([O-])[C@](C)(F)[C@@H]1C ([1,2] shift of a group)

23
reactant, positions in Å
C 2.18 -0.11 -0.98
C 1.06 -0.11 -0.27
C 0.36 -1.10 0.64
C 0.87 -1.15 2.07
C -0.93 -0.26 0.42
C -1.91 -0.88 -0.53
F -1.60 0.09 1.57
C -0.07 0.91 -0.18
C -0.53 1.65 -1.41
N 0.30 1.82 0.97
O 0.19 2.99 0.71
H 2.44 0.73 -1.61
H 2.86 -0.95 -0.96
H 0.28 -2.11 0.23
H 0.96 -0.15 2.49
H 1.85 -1.62 2.09
H 0.19 -1.72 2.70
H -2.70 -0.17 -0.79
H -1.41 -1.20 -1.45
H -2.36 -1.75 -0.06
H -0.74 0.95 -2.22
H -1.43 2.23 -1.20
H 0.24 2.34 -1.74

23
transition state, 29.9 kcal/mol above the reactant
C 1.87 -0.57 -1.22
C 0.97 -0.19 -0.31
C 0.35 -1.03 0.78
C 1.01 -0.97 2.15
C -1.01 -0.35 0.70
C -1.97 -0.71 -0.38
F -1.67 -0.17 1.85
C 0.18 1.05 -0.36
C -0.07 1.83 -1.60
N -0.11 1.58 0.87
O -0.76 2.64 0.90
H 2.17 0.09 -2.02
H 2.34 -1.55 -1.17
H 0.26 -2.07 0.47
H 1.07 0.06 2.50
H 2.01 -1.38 2.08
H 0.44 -1.55 2.87
H -2.68 0.10 -0.53
H -1.44 -0.91 -1.32
H -2.52 -1.61 -0.08
H -0.11 1.18 -2.47
H -0.99 2.39 -1.48
H 0.73 2.56 -1.75

23
product, -38.0 kcal/mol relative to the reactant
C 2.30 -0.16 -0.81
C 1.02 -0.00 -0.45
C 0.19 -0.93 0.41
C 0.90 -1.50 1.62
C -1.04 -0.09 0.75
C -2.37 -0.79 0.73
F -0.89 0.52 1.97
C 0.17 1.09 -0.87
C 0.47 2.17 -1.82
N -1.00 1.02 -0.25
O -1.99 1.79 -0.37
H 2.79 0.55 -1.46
H 2.88 -1.00 -0.46
H -0.15 -1.75 -0.23
H 1.26 -0.71 2.27
H 1.75 -2.10 1.30
H 0.23 -2.15 2.19
H -3.16 -0.06 0.93
H -2.55 -1.23 -0.25
H -2.37 -1.57 1.48
H 0.67 1.77 -2.82
H -0.38 2.85 -1.87
H 1.36 2.72 -1.51

Changing bonds at start, saddle and product (Å; atoms numbered as listed): C5–C8 1.56, 2.12, 2.33; C5–N10 2.47, 2.14, 1.49